Computed reactant, transition state and product (electronic energies, gas phase; ±0.6 kcal/mol)

FC1=C=NC=CS1 → C#C.N#CC(F)=S (retro-[4+2] cycloaddition)

Reactant (Å):
F 0.4 2.4 1.3
C 0.3 1.1 1.1
C 1.2 0.3 0.6
N 1.4 -0.7 -0.1
C 0.2 -0.8 -0.9
C -1.0 -0.5 -0.5
S -1.3 0.4 1.0
H 0.4 -1.4 -1.9
H -1.9 -0.8 -1.0

Transition state (Å), 35.3 kcal/mol above it:
F 0.4 2.4 1.1
C 0.2 1.1 1.2
C 1.2 0.2 0.7
N 1.6 -0.7 0.1
C -0.0 -0.9 -1.2
C -1.1 -0.6 -0.7
S -1.2 0.4 1.2
H 0.6 -1.3 -1.9
H -2.1 -0.5 -1.0

Product (Å), at 2.1 kcal/mol:
F -0.0 1.9 0.7
C 0.0 0.7 1.4
C 1.2 0.1 1.1
N 2.2 -0.5 0.9
C -0.1 -0.9 -1.7
C -1.2 -0.3 -1.7
S -1.1 0.2 2.3
H 0.8 -1.5 -1.7
H -2.0 0.3 -1.7

Changing bonds at start, saddle and product (Å; atoms numbered as listed): N4–C5 1.41, 2.12, 3.53; C6–S7 1.76, 2.13, 4.07


N=CC1=CCC(C(O)Cl)=N1 → N=CC1=NC(C(O)Cl)=CC1 ([1,5] hydrogen shift)

Reactant (Å):
N 1.5 -1.5 3.0
C 0.7 -0.6 2.6
C 0.4 -0.4 1.1
C 0.9 -1.2 0.1
C 0.3 -0.6 -1.1
C -0.5 0.5 -0.6
C -1.3 1.5 -1.4
O -0.7 2.1 -2.4
Cl -2.7 0.5 -2.0
N -0.4 0.6 0.7
H 1.5 -1.4 4.0
H 0.2 0.2 3.2
H 1.6 -2.0 0.2
H 1.1 -0.2 -1.8
H -0.3 -1.3 -1.7
H -1.8 2.2 -0.7
H -0.4 1.5 -3.0

Transition state (Å), 27.8 kcal/mol above it:
N 1.9 -1.2 2.8
C 1.0 -0.3 2.4
C 0.5 -0.3 1.1
C 0.7 -1.3 0.1
C -0.1 -0.8 -1.1
C -0.7 0.4 -0.6
C -1.6 1.3 -1.3
O -0.9 2.2 -2.2
Cl -2.8 0.4 -2.3
N -0.4 0.6 0.7
H 2.2 -1.1 3.8
H 0.7 0.5 3.1
H 1.3 -2.2 0.1
H 1.2 -0.6 -0.9
H -0.3 -1.3 -2.0
H -2.2 1.9 -0.7
H -0.3 1.6 -2.8

Product (Å), at -2.1 kcal/mol:
N 2.3 -0.9 2.4
C 1.4 0.0 2.1
C 0.6 -0.2 0.9
C 0.7 -1.3 -0.0
C -0.3 -0.9 -1.0
C -0.8 0.2 -0.6
C -1.9 1.1 -1.2
O -1.4 2.3 -1.7
Cl -2.7 0.2 -2.6
N -0.3 0.7 0.6
H 2.8 -0.6 3.3
H 1.2 0.9 2.7
H 0.5 -2.3 0.5
H 1.7 -1.4 -0.4
H -0.6 -1.5 -1.9
H -2.7 1.4 -0.5
H -0.6 2.1 -2.2

Changing bonds at start, saddle and product (Å; atoms numbered as listed): C5–H14 1.09, 1.30, 2.18; C4–H14 2.16, 1.30, 1.09